Calculated reactions, lowest barriers found (gas phase, no zero-point energy; products apart; from a machine-learned potential)

reaction, barrier, reaction energy (kcal/mol)
C=C(C)C[SH+]COC -> C=C(C)CSC[OH+]C | 21.4 ± 0.6 | -1.6 ± 0.6
C=C(C)C[SH+]COC -> C=C(C)C[O+](C)CS | 29.4 ± 0.6 | 6.3 ± 0.6
NC1(CC=S)COC1 -> C=CS.N=C1COC1 | 38.1 ± 0.6 | 22.6 ± 0.6
NC1(CC=S)COC1 -> C=CS.NC1=COC1 | 50.9 ± 0.6 | 31.2 ± 0.6
NC1(CC=S)COC1 -> N.S=CC=C1COC1 | 56.1 ± 0.6 | 14.1 ± 0.6
NC1(CC=S)COC1 -> C1CC2(COC2)NS1 | 66.0 ± 0.6 | -1.7 ± 0.6
NC1(CC=S)COC1 -> C=C(N)CC=S.C=O | 70.3 ± 0.6 | 4.9 ± 0.6
NC1(CC=S)COC1 -> [NH3+]C1(CC=S)[CH-]OC1 | 76.4 ± 0.6 | 74.0 ± 0.6
CSN=C=O -> C=S.N#CO | 53.6 ± 0.4 | 36.5 ± 0.3
CSN=C=O -> C=S.N=C=O | 66.3 ± 0.4 | 11.8 ± 0.3
CSN=C=O -> CSOC#N | 81.9 ± 2.1 | 28.9 ± 0.3